Isomers by computed energy, kcal/mol (gas phase, electronic energies; best shapes found; machine-learned potential)

| isomer | energy |
|---|---|
| N#C/C=C/[SiH2]N | 0 |
| N#CC/C=[SiH]/N | 20 ± 1 |
| N=C=C=C[SiH2]N | 39 ± 1 |
| N#C/C=[C-]/[SiH2][NH3+] | 54 ± 1 |
| N=C=CC1N[SiH2]1 | 57 ± 1 |

| isomer | energy |
|---|---|
| CN[C@@H]1CCC(=O)[C@H]1[SiH3] | 0 |
| CNC1CCC(O)=C1[SiH3] | 8 ± 1 |
| CCC(=O)C([SiH3])/C=N/C | 8 ± 1 |
| CCC(NC)C([SiH3])=C=O | 13 ± 1 |
| CN[C@@H]1CC=C(O)[C@H]1[SiH3] | 14 ± 1 |

| isomer | energy |
|---|---|
| O=CC/N=C/C1NN1 | 0 |
| O=CC/N=C\C1NN1 | 4 ± 1 |
| CC(O)/N=C/C1=NN1 | 12 ± 1 |
| OCC/N=C/C1=NN1 | 18 ± 1 |
| OC1CN1C=C1NN1 | 34 ± 1 |

| isomer | energy |
|---|---|
| C=C(F)[B-](C)(C)/[NH+]=C(\NN)SC | 0 |
| CS/C(NN)=[NH+]/[B-]1(C)CCC1F | 5 ± 1 |
| C[SH+]/C(=N/N)N[B-]1(C)CCC1F | 49 ± 1 |

| isomer | energy |
|---|---|
| C=C1[C@@H]2C[C@H]3[C@@H](N2)[C@@]13C | 0 |
| C=CC(C)/N=C\C#CC | 28 ± 1 |
| C=C1C(C)=C=CNC1C | 37 ± 1 |

| isomer | energy |
|---|---|
| CC(=N)C1=CCOCCC1=O | 0 |
| C=CC(C(C)=N)C(=O)CC=O | 1 ± 1 |
| CC(=N)C1=CCOCC=C1O | 6 ± 1 |

| isomer | energy |
|---|---|
| C=C/C=C1/CC=C1F | 0 |
| C=C=CC(=C)C(=C)F | 5 ± 1 |
| C=C=CC1=C(F)CC1 | 10 ± 1 |
| C#C/C=C1/CCC1F | 14 ± 1 |
| C=C=C[C@@]12C[C@@H]1[C@@H]2F | 30 ± 1 |
| CC1=CC12CC=C2F | 31 ± 1 |

| isomer | energy |
|---|---|
| CC1=C(O)C(=S)OC1 | 0 |
| CC1COC(=S)C1=O | 7 ± 1 |
| CC(C=O)C(=O)C=S | 19 ± 1 |
| CC12COC3[S+]1C32[O-] | 23 ± 1 |
| C/C=C/OC(=S)C=O | 27 ± 1 |
| C=CCOC(S)=C=O | 50 ± 1 |
| C/C(CO)=C(\[O-])C#[S+] | 62 ± 1 |

| isomer | energy |
|---|---|
| CC(C)(Cl)C[SiH3] | 0 |
| CC(C[SiH3])CCl | 4 ± 1 |
| CC(C)C([SiH3])Cl | 5 ± 1 |

| isomer | energy |
|---|---|
| C=CC(=C)C1C=NOCC1 | 0 |
| C=CC(=C)C(/C=N\O)=C\C | 6 ± 2 |
| C=CC(=C)/C(=C/N=O)CC | 18 ± 2 |
| C=CC1=C(CC)C(N=O)C1 | 24 ± 2 |